Computed reactions, easiest found (electronic energies, gas phase; reactants and products apart; closed-shell steps only; machine-learned potential)

Reactant: CC[C@H]1[C@H](C#N)[C@@H]1SC
Product: C/C=C\C(C=C=N)SC
Barrier: 291 ± 3 kJ/mol
Reaction energy: +91 ± 3 kJ/mol

Reactant: CC[C@H]1[C@H](C#N)[C@@H]1SC
Product: CC/C=C(\C#N)CSC
Barrier: 304 ± 9 kJ/mol
Reaction energy: -27 ± 3 kJ/mol

Reactant: CC[C@H]1[C@H](C#N)[C@@H]1SC
Product: CC[C@H]1C(=C=N)[C@@H]1SC
Barrier: 438 ± 3 kJ/mol
Reaction energy: +149 ± 3 kJ/mol

Reactant: CC(=N)CPS.NC(=O)N=O
Product: CC(N)(CPS)OC(=N)N=O
Barrier: 54 ± 9 kJ/mol
Reaction energy: +2 ± 9 kJ/mol

Reactant: N=C1CC[C@H]1[C@H](O)S
Product: N=C1CCC1C=S.O
Barrier: 146 ± 2 kJ/mol
Reaction energy: +61 ± 2 kJ/mol

Reactant: N=C1CC[C@H]1[C@H](O)S
Product: CC[C@H](C#N)[C@H](O)S
Barrier: 358 ± 3 kJ/mol
Reaction energy: -77 ± 2 kJ/mol

Reactant: CO/N=C1\C/C(=C/CO)CN1
Product: C=CC1=CN/C(=N/OC)C1.O
Barrier: 272 ± 3 kJ/mol
Reaction energy: +8 ± 3 kJ/mol

Reactant: C[C@H](O)[C@H](O)C#CN
Product: CC(O)C=C=C=N.O
Barrier: 232 ± 2 kJ/mol
Reaction energy: +61 ± 2 kJ/mol

Reactant: C[C@H](O)[C@H](O)C#CN
Product: C#CN.CC(O)C=O
Barrier: 287 ± 2 kJ/mol
Reaction energy: +69 ± 2 kJ/mol

Reactant: C[C@H](O)[C@H](O)C#CN
Product: C[C@@H]1O/C(=C/N)[C@H]1O
Barrier: 303 ± 2 kJ/mol
Reaction energy: -28 ± 2 kJ/mol

Reactant: C[C@H](O)[C@H](O)C#CN
Product: C[C@H](O)[C@H](O)C=C=N
Barrier: 324 ± 2 kJ/mol
Reaction energy: -48 ± 2 kJ/mol

Reactant: C/C=C(/C)C1=NCN1N
Product: C=NC(=N/N)/C(C)=C\C
Barrier: 88 ± 3 kJ/mol
Reaction energy: -50 ± 3 kJ/mol

Reactant: C/C=C(/C)C1=NCN1N
Product: CC/C(C)=C1/[N-]C[N+]1=N
Barrier: 246 ± 3 kJ/mol
Reaction energy: +173 ± 9 kJ/mol

Reactant: C=C(C#N)C(=S)CCCN
Product: C/C(C#N)=C1\CCC(N)S1
Barrier: 165 ± 3 kJ/mol
Reaction energy: -100 ± 3 kJ/mol

Reactant: C=C(C#N)C(=S)CCCN
Product: C[C@]1(C#N)C(=S)CC[C@@H]1N
Barrier: 245 ± 9 kJ/mol
Reaction energy: -78 ± 3 kJ/mol

Reactant: C=C(C#N)C(=S)CCCN
Product: C/C(C#N)=C1/SC1CCN
Barrier: 266 ± 9 kJ/mol
Reaction energy: +12 ± 3 kJ/mol

Reactant: C=C(C#N)C(=S)CCCN
Product: C=C(C#N)C(=S)CC.C=N
Barrier: 443 ± 3 kJ/mol
Reaction energy: +93 ± 3 kJ/mol

Reactant: NC(=S)C(N)N.N[C@H](O)[C@@H](O)F
Product: NC(N)[C@@]([NH3+])([S-])O[C@@H](N)[C@@H](O)F
Barrier: 153 ± 4 kJ/mol
Reaction energy: +34 ± 4 kJ/mol